Calculated reactions and barriers (gas phase, no zero-point energy; relative to separate molecules; products apart, ions in contact; closed-shell steps only; from a machine-learned potential)

C=C(C#N)C[OH:1].S=C1O[CH:3]=[CH:2]1>>C=C(C#N)C[O:1][CH:2]1C(=S)O[CH2:3]1
broken O1-H4; formed O1-C2, H4-C3
reaction energy -29.7 ± 0.8 kcal/mol, barrier 54.1 ± 0.8 kcal/mol


COC[N+]#[C:2][CH2:1][CH2:3]C(=O)O>>COC[N+]#[CH:2].O=C(O)[CH:3]=[CH2:1]
broken C1-C2, C3-H4; formed C2-H4
reaction energy 27.8 ± 0.7 kcal/mol, barrier 91.8 ± 2.1 kcal/mol


C[C:2](O)(C#[CH:1])[BH:3][NH:4]C>>C[C:2](O)=C=[CH2:1].C[N:4]=[BH:3]
broken C2-B3, N4-H5; formed C1-H5
reaction energy 27.9 ± 0.6 kcal/mol, barrier 52.3 ± 0.6 kcal/mol

CNB[C:2](C)(C#[CH:1])[OH:3]>>CNB[C:2](C)=C=[CH:1][OH:3]
broken C2-O3; formed C1-O3
reaction energy -4.6 ± 0.6 kcal/mol, barrier 66.8 ± 0.6 kcal/mol

C#C[C:1](BNC)([CH3:2])[OH:3]>>C#C[C:1](BNC)=[CH2:2].[OH2:3]
broken C1-O3, C2-H4; formed O3-H4
reaction energy 6.2 ± 0.6 kcal/mol, barrier 67.3 ± 0.6 kcal/mol

CNBC(C)([C:2]#[CH:1])[OH:3]>>CNBC1(C)[C:2](=[CH2:1])[O:3]1
broken O3-H4; formed C1-H4, C2-O3
reaction energy -0.9 ± 0.6 kcal/mol, barrier 79.7 ± 0.6 kcal/mol

C#C[C:1](BNC)([CH3:2])[OH:3]>>C#C[C:1](BNC)=[O:3].[CH4:2]
broken C1-C2, O3-H4; formed C2-H4
reaction energy 12.8 ± 0.6 kcal/mol, barrier 90.3 ± 0.6 kcal/mol


CC(=C=[C:2](O)[F:3])[OH:1]>>CC(C#[C:2]O)=[O:1].[FH:3]
broken O1-H4, C2-F3; formed F3-H4
reaction energy 12.6 ± 0.5 kcal/mol, barrier 28.1 ± 0.5 kcal/mol

CC(O)=[C:1]=C(F)[OH:2]>>C/C(O)=[CH:1]\C(F)=[O:2]
broken O2-H3; formed C1-H3
reaction energy -43.8 ± 0.5 kcal/mol, barrier 31.8 ± 0.5 kcal/mol

CC([OH:1])=[C:2]=C(O)F>>CC(=[O:1])/[CH:2]=C(/O)F
broken O1-H3; formed C2-H3
reaction energy -28.4 ± 0.5 kcal/mol, barrier 32.2 ± 0.5 kcal/mol

C[C:1](=C=C(F)[OH:3])[OH:2]>>C[C:1]#CC(F)=[O:3].[OH2:2]
broken C1-O2, O3-H4; formed O2-H4
reaction energy -6.4 ± 0.5 kcal/mol, barrier 32.8 ± 0.5 kcal/mol

CC(O)=C=[C:1]([OH:2])[F:3]>>CC(O)=C=[C:1]=[O:2].[FH:3]
broken C1-F3, O2-H4; formed F3-H4
reaction energy -5.8 ± 0.5 kcal/mol, barrier 39.4 ± 0.5 kcal/mol